Isomers, calculated energies in kJ/mol (gas phase, electronic energies; best shapes found; ±1.5 kJ/mol)

isomer,energy
C/C(=N/CN)[SiH2]O,0
CC1(N)NCO[SiH2]1,5
C=NC(C)(N)[SiH2]O,14

isomer,energy
C=C(C)C(=O)Oc1ccccc1,0
C=CCC(=O)Oc1ccccc1,17
O=C(Oc1ccccc1)C1CC1,26

isomer,energy
CC[C@](C)(F)[C@H]1CS1,0
C=C(SC)C(F)CC,38
CC[C@]1(F)C[C@H]1SC,64
CC[C@H]1C[C@]1(F)SC,65

isomer,energy
C=CCC(=O)C#CC,0
CC#CC(=O)C1CC1,9
C=C/C=C(\O)C#CC,11
C=C=C=C(O)C1CC1,92

isomer,energy
C=C1C=C(O)C(=O)CC1,0
C=C1CC=C(O)C(=O)C1,20
O=C1C[C@H]2C[C@H]2C=C1O,49
C[C@]12CC(=O)C(=O)[C@H]1C2,57
C=C1C[C@H]2C(=O)[C@@]2(O)C1,185

isomer,energy
CC#C/C(C)=C\C=C=O,0
CC#CC(C)C1=CC1=O,122
CC1=CC1(C)C1=CC1=O,183
C=C=C1[C@H](C)[C@@]12CC2=O,213
CC=C=C(C)OC1=C=C1,318